Calculated reactions, lowest barriers found (gas phase, electronic energies; reactants and products apart; closed-shell steps only; machine-learned potential)

{"reactant": "O=CCC1OCNO1", "reactions_kj_mol": [{"product": "O[C@H]1C[C@@H]2OCN1O2", "barrier": 191, "reaction_energy": -32, "error": 2}, {"product": "NCOC(=O)CC=O", "barrier": 232, "reaction_energy": -231, "error": 9}, {"product": "O=C/C=C\\OCNO", "barrier": 247, "reaction_energy": 54, "error": 2}, {"product": "O=C/C=C/ONCO", "barrier": 265, "reaction_energy": 29, "error": 2}]}

* * *

{"reactant": "ClC[C@]12CCO[C@H]1O2", "reactions_kj_mol": [{"product": "OC1OCC/C1=C\\Cl", "barrier": 252, "reaction_energy": -44, "error": 2}, {"product": "OC1OCC=C1CCl", "barrier": 259, "reaction_energy": -49, "error": 2}, {"product": "OC1OCC/C1=C/Cl", "barrier": 262, "reaction_energy": -39, "error": 2}, {"product": "O=C1OCCC1CCl", "barrier": 270, "reaction_energy": -155, "error": 9}, {"product": "O=COC/C=C/CCl", "barrier": 298, "reaction_energy": -61, "error": 2}, {"product": "C/C=C(/CCl)OC=O", "barrier": 340, "reaction_energy": -69, "error": 2}, {"product": "C=C[C@]1(CCl)O[C@@H]1O", "barrier": 372, "reaction_energy": 32, "error": 2}]}

* * *

{"reactant": "COCCNS.S=NN1CCS1", "reactions_kj_mol": [{"product": "COCCNSS[N-][NH+]1CCS1", "barrier": 82, "reaction_energy": -11, "error": 4, "type": "addition"}, {"product": "COCCNSN(S)N1CCS1", "barrier": 129, "reaction_energy": -56, "error": 4, "type": "addition"}]}

* * *

{"reactant": "CC(C)O/C(N)=C\\O", "reactions_kj_mol": [{"product": "C=CC.NC(=O)CO", "barrier": 156, "reaction_energy": -29, "error": 2, "type": "loss of propene"}, {"product": "CC(C)O.N=C=CO", "barrier": 263, "reaction_energy": 138, "error": 2}, {"product": "C=CC.N/C(O)=C/O", "barrier": 285, "reaction_energy": 75, "error": 3, "type": "loss of propene"}, {"product": "CC(C)OC(=N)CO", "barrier": 321, "reaction_energy": -53, "error": 2, "type": "[1,3] hydrogen shift"}]}

* * *

{"reactant": "NCC(N)(Cl)C=O", "reactions_kj_mol": [{"product": "Cl.N=C(C=O)CN", "barrier": 97, "reaction_energy": 68, "error": 2, "type": "loss of hydrogen chloride"}, {"product": "N=C(CN)C(O)Cl", "barrier": 103, "reaction_energy": 12, "error": 2}, {"product": "Cl.N/C=C(\\N)C=O", "barrier": 116, "reaction_energy": 25, "error": 2, "type": "loss of hydrogen chloride"}, {"product": "C=N.N/C(Cl)=C\\O", "barrier": 188, "reaction_energy": 141, "error": 2}, {"product": "NC(N)(C=O)CCl", "barrier": 190, "reaction_energy": 8, "error": 2}, {"product": "N[C@]1(Cl)CN[C@@H]1O", "barrier": 220, "reaction_energy": 60, "error": 2}]}